Calculated barriers (gas phase, electronic energies; relative to separate molecules; closed-shell steps only)

Reactant: C/C=N\CC(C)C(P)=C=N[SiH3]
Product: C[C@@H]1CN[C@@H](C)/C(=N\[SiH3])C1=P
Barrier: 138 ± 3 kJ/mol

Reactant: NC(=O)C(Br)Cc1ccc(F)cc1
Product: N=C(O)C(Br)Cc1ccc(F)cc1
Barrier: 198 ± 4 kJ/mol

Reactant: NC(=O)C(Br)Cc1ccc(F)cc1
Product: [Br-].[NH2+]=C(O)/C=C\c1ccc(F)cc1
Barrier: 226 ± 4 kJ/mol

Reactant: NC(=O)C(Br)Cc1ccc(F)cc1
Product: N=C1O[C@@H]2C=C(F)C=C[C@H]2C[C@@H]1Br
Barrier: 363 ± 4 kJ/mol

Reactant: NC(=O)C(Br)Cc1ccc(F)cc1
Product: NC1=C(Br)C[C@@H]2C=CC(F)=C[C@@H]2O1
Barrier: 496 ± 4 kJ/mol

Reactant: C#[N+][O-].CC(Br)CN
Product: CC(Br)CN/C=N\O
Barrier: 71 ± 2 kJ/mol

Reactant: C#[N+][O-].CC(Br)CN
Product: C#N.CC(Br)C[NH2+][O-]
Barrier: 221 ± 2 kJ/mol

Reactant: C#[N+][O-].CC(Br)CN
Product: CC(CN)O/N=C\Br
Barrier: 221 ± 2 kJ/mol

Reactant: C#[N+][O-].CC(Br)CN
Product: CC(Br)CN.[C-]#[N+]O
Barrier: 276 ± 3 kJ/mol

Reactant: C=CO.CC(Cl)Br
Product: Br.C=COC(C)Cl
Barrier: 203 ± 2 kJ/mol

Reactant: C=CO.CC(Cl)Br
Product: C[C@@H](O)[C@](C)(Cl)Br
Barrier: 325 ± 2 kJ/mol

Reactant: C=CO.CC(Cl)Br
Product: CC(Cl)(Br)CCO
Barrier: 370 ± 2 kJ/mol

Reactant: OC(O)OCONS
Product: O=CO.OCONS
Barrier: 175 ± 2 kJ/mol

Reactant: OC(O)OCONS
Product: N=S.OCOC(O)O
Barrier: 177 ± 2 kJ/mol

Reactant: OC(O)OCONS
Product: O.O=COCONS
Barrier: 204 ± 2 kJ/mol

Reactant: NC=C=C(Br)C(N)F
Product: Br.N=CC#CC(N)F
Barrier: 106 ± 2 kJ/mol

Reactant: NC=C=C(Br)C(N)F
Product: F.N=CC(Br)=C=CN
Barrier: 140 ± 3 kJ/mol

Reactant: NC=C=C(Br)C(N)F
Product: N=C/C=C(\Br)C(N)F
Barrier: 206 ± 2 kJ/mol

Reactant: NC=C=C(Br)C(N)F
Product: N=CF.NCC#CBr
Barrier: 273 ± 2 kJ/mol

Reactant: CN1[C@H](Cl)[C@@H]1N.O=c1sssc1=O
Product: CN1[C@H](Cl)[C@@H]1N[C@@]1(O)SSSC1=O
Barrier: 114 ± 4 kJ/mol

Reactant: O=[N+]([O-])CCBr
Product: C=CBr.O=NO
Barrier: 219 ± 2 kJ/mol

Reactant: O=[N+]([O-])CCBr
Product: Br.C=C[N+](=O)[O-]
Barrier: 264 ± 2 kJ/mol

Reactant: O=[N+]([O-])CCBr
Product: [O-]/[N+](O)=C\CBr
Barrier: 267 ± 2 kJ/mol

Reactant: O=[N+]([O-])CCBr
Product: O=NOCCBr
Barrier: 270 ± 2 kJ/mol

Reactant: COCC(Br)[Si](C)(C)C
Product: C=CBr.CO[Si](C)(C)C
Barrier: 189 ± 3 kJ/mol

Reactant: COCC(Br)[Si](C)(C)C
Product: Br.CO/C=C\[Si](C)(C)C
Barrier: 231 ± 3 kJ/mol

Reactant: COCC(Br)[Si](C)(C)C
Product: C=C(Br)[Si](C)(C)C.CO
Barrier: 272 ± 3 kJ/mol

Reactant: COCC(Br)[Si](C)(C)C
Product: C=O.CC(Br)[Si](C)(C)C
Barrier: 354 ± 3 kJ/mol

Reactant: COCC(Br)[Si](C)(C)C
Product: C.COCC(Br)=[Si](C)C
Barrier: 377 ± 3 kJ/mol

Reactant: COCC(Br)[Si](C)(C)C
Product: C.C=[Si](C)C(Br)COC
Barrier: 400 ± 3 kJ/mol

Reactant: C=CN(C)C.CN(C)CCBr
Product: CN(C)CCCC=[N+](C)C.[Br-]
Barrier: 153 ± 4 kJ/mol

Reactant: C=CN(C)C.CN(C)CCBr
Product: C=CC(Br)CN(C)C.CNC
Barrier: 291 ± 3 kJ/mol

Reactant: C#[N+][O-].C=C(C)CCBr
Product: CC1(CCBr)CC=NO1
Barrier: 57 ± 3 kJ/mol

Reactant: C#[N+][O-].C=C(C)CCBr
Product: CC1(CCBr)C=NOC1
Barrier: 70 ± 3 kJ/mol

Reactant: C#[N+][O-].C=C(C)CCBr
Product: C=NO/C=C(\C)CCBr
Barrier: 185 ± 3 kJ/mol

Reactant: C#[N+][O-].C=C(C)CCBr
Product: C=C(C)CCO/N=C\Br
Barrier: 213 ± 3 kJ/mol

Reactant: N#CCCBr.O
Product: N=C(O)CCBr
Barrier: 232 ± 2 kJ/mol

Reactant: N#CCCBr.O
Product: O/N=C/CCBr
Barrier: 387 ± 2 kJ/mol